[1,5] shift of a group, calculated barrier and reaction energy (electronic energies, gas phase; closed-shell steps only)

(barrier, reaction energy; kJ/mol)
- COC1=COC(=S)C1=O → CO/C(C=O)=C1\OC1=S: 186 ± 3, 160 ± 3
- Nc1[nH][nH]c(=O)c1S → N=C(N)/C(S)=C1\NO1: 284 ± 2, 274 ± 2
- CC(S)C1=CC1=S → C/C=C1C=C/1SS: 235 ± 9, 55 ± 2
- C#C/C(O)=C/C(C)ON → C/C=C\C(O)=C=CON: 371 ± 3, 21 ± 3
- ClC#C/C(Br)=N\C1CN1 → ClC1=C=C(Br)N=CNC1: 194 ± 3, -113 ± 3
- CC1=C(O)C(C)CC=N1 → CC1=NC(C)CC=C1O: 264 ± 3, -8 ± 3
- CC1C=CC(N)=C1CF → CC1C=C(N)C(CF)=C1: 181 ± 3, -2 ± 3
- CC1N=CC=C1OO → CC1(OO)C=CN=C1: 189 ± 2, 34 ± 2
- N=C1C=CN(O)C1 → O/N=C/C=C1\CN1: 260 ± 2, 124 ± 2
- ClC#C/C(Br)=N\C1CN1 → ClC1=C=C(Br)N=CCN1: 114 ± 3, -80 ± 3